Isomers, calculated energies in kcal/mol (electronic energies, gas phase; best shapes found)

isomer,energy
C/C(Cl)=C/CC#N,0
C/C(Cl)=C1/CC1=N,45 ± 1
C=C(Cl)C1=C(N)C1,47 ± 1

---

isomer,energy
C[C@H]1OCOC[C@@H]1C=O,0
CCC1(C=O)COCO1,3 ± 1
C/C=C(\C=O)COCO,9 ± 1

---

isomer,energy
CC1CC=C1NC=O,0
C[C@H]1C[C@@H]2OC=N[C@H]12,0
CC1CC/C1=N\C=O,3 ± 1
CC1CC=C1/N=C\O,12 ± 1
O/C=N\[C@]12CC[C@H]1C2,23 ± 1

---

isomer,energy
O/N=C/COC(=S)Cl,0
O=CC(NO)C(=S)Cl,6 ± 1
[O-]/[NH+]=C\COC(=S)Cl,11 ± 1
ON/C=C/OC(=S)Cl,15 ± 1

---

isomer,energy
O=C1CC2=C1OCP2,0
C=C1PCOC1=C=O,3 ± 1
C=PC(=C)C(O)=C=O,8 ± 1
C=C1[P-]C[O+]=C1C=O,17 ± 2
C=C1[P-]COC1C#[O+],27 ± 2

---

isomer,energy
COC(=S)C[N+](=O)[O-],0
COC(=S)CON=O,0
COC(=S)/C=[N+](\[O-])O,9 ± 1
C=[N+]([O-])OC(=S)OC,18 ± 1
C=C(OC)SON=O,23 ± 1
COC12CN(OS1)O2,44 ± 1